CC(Cl)=C=O with 7 partners: lowest calculated barriers found (gas phase, electronic energies; relative to separate molecules; from a machine-learned potential, ±0.5 kcal/mol)

| partner | products | barrier (kcal/mol) | reaction energy (kcal/mol) |
|---|---|---|---|
| acetic acid | CC(=O)OC(=O)C(C)Cl | 11 | -30 |
| hydrogen bromide | CC(Cl)C(=O)Br | 13 | -34 |
| 1,3-butadiene | C=C[C@@H]1CC(=O)[C@]1(C)Cl | 15 | -32 |
| ammonia | C/C(Cl)=C(\N)O | 20 | -23 |
| nitrone | CC1=C(Cl)OCN(C)O1 | 30 | -27 |
| hydrogen sulfide | CC(Cl)C(=O)S | 31 | -37 |
| hydrogen cyanide | C=C(Cl)C(=O)C=N | 34 | -15 |